Calculated reactions, lowest barriers found (electronic energies, gas phase; relative to separate molecules; products apart, ions in contact; closed-shell steps only; ±3 kJ/mol)

reaction, barrier, reaction energy (kJ/mol)
CC[C@]1(N)C[C@@]1(O)Cl -> C=C(O)C(=[NH2+])CC.[Cl-] | 101 | -48
CC[C@]1(N)C[C@@]1(O)Cl -> CCC1(N)CC1=O.Cl | 178 | 91
CC[C@]1(N)C[C@@]1(O)Cl -> CCC(C)(N)C(=O)Cl | 282 | -125
CC[C@]1(N)C[C@@]1(O)Cl -> CCC(N)CC(=O)Cl | 295 | -115
C=C(C)[SiH2]O.P[C@H]1C[C@@H]2O[C@H]12 -> C=C(C)[Si@@H](O)O[C@H]1CC[C@@H]1P | 210 | -322
CNCCl.CSN1C2=CC21 -> CSN1C=CC1CNCCl | 117 | -310
NC1CCOCSC1=C=S -> N=CCCOCSC#CS | 150 | 116
NC1CCOCSC1=C=S -> N/C=C/COCSC#CS | 199 | 125
NC1CCOCSC1=C=S -> NC(C#CS)CCOC=S | 224 | 74
NC1CCOCSC1=C=S -> N[C@H]1[C@@H]2COCS[C@]12C=S | 260 | 28
NC1CCOCSC1=C=S -> CCOCSC(=C=S)C=N | 448 | 47
CC=C=C=C(OC(=N)Cl)SC -> C/C=C(\C#CSC)NC(=O)Cl | 105 | -151
CC=C=C=C(OC(=N)Cl)SC -> CSC(=O)C#CC(C)C(=N)Cl | 248 | -129
CC=C=C=C(OC(=N)Cl)SC -> C/C=C\c1nc(Cl)oc1SC | 284 | -209
C[C@H]1CCC=C(N)[C@]1(C)F -> C[C@H]1CCCC(=N)[C@]1(C)F | 281 | -9
C[C@H]1CCC=C(N)[C@]1(C)F -> C=C(F)/C(N)=C\CCCC | 501 | 122
C=NCC(=S)Cl.CC1=NN2CC12 -> C=NCC(S)(Cl)N1C(C)=C2CN21 | 222 | 86
N/C=C\C1=CCC(O)(O)O1 -> N=C/C=C1\CCC(O)(O)O1 | 118 | 0
N/C=C\C1=CCC(O)(O)O1 -> N/C=C\C(O)=C\CC(=O)O | 135 | -42
N/C=C\C1=CCC(O)(O)O1 -> N/C=C\C(=O)CCC(=O)O | 149 | -103
N/C=C\C1=CCC(O)(O)O1 -> N/C=C\C1=CCC(=O)O1.O | 169 | -3
N/C=C\C1=CCC(O)(O)O1 -> C/C=C(/C=C\N)OC(=O)O | 329 | -22